Calculated barriers (electronic energies, gas phase; relative to separate molecules; closed-shell steps only; machine-learned potential)

product, barrier (kcal/mol)

Reactions of BC.CC/C=C/C#N
CBC(C#N)CCC	-1.7 ± 0.6
CB/C(=C\C#N)CC.[H][H]	21.4 ± 0.6
B[C@H](CC)[C@H](C)C#N	24.7 ± 0.6
B/C(C#N)=C\CC.C	28.3 ± 0.6
CBC(C=C=N)CC	56.1 ± 0.6

Reactions of N#C/C=C\N.c1ccoc1
N#C[C@H](C=N)[C@@H]1C=COC1	43.9 ± 0.7
N[C@H]1C=C=N[C@@H]2C=CO[C@H]12	50.0 ± 0.7
N[C@H]1C=C=N[C@H]2C=CO[C@@H]12	52.2 ± 0.7
N[C@H]1C=C=N[C@@H]2OC=C[C@H]12	58.7 ± 0.7
NC=C=C=NC1C=COC1	63.2 ± 0.8
N=C=CC(N)c1ccoc1	74.4 ± 0.7
NCC=C=Nc1ccco1	92.0 ± 0.7

Reactions of C=C(C)/C=C/C#N.O=CO
C/C(=C/CC#N)CC(=O)O	44.5 ± 0.7

Reactions of Br.CO/C=C/C#N
CO/C=C/C(=N)Br	25.8 ± 0.5
COC(Br)CC#N	26.3 ± 0.5
COC(Br)C=C=N	27.5 ± 0.5
COCC(Br)C#N	53.6 ± 2.1
COCC1N=C1Br	72.7 ± 0.7

Reactions of C=[N+](C)[O-].CC(=O)O/C=C\C#N
CC(=O)O/C=C\C1=NCN(C)O1	14.4 ± 0.8
CC(=O)ON(C)CO/C=C\C#N	19.2 ± 0.8

Reactions of CS/C=C\C#N.S
CSC(S)CC#N	43.0 ± 0.5
CS/C=C\C(=N)S	45.9 ± 0.5
CSC(S)C=C=N	50.4 ± 0.5
C[SH+][CH-]C(S)C#N	53.3 ± 0.5
CSCC(S)C#N	53.7 ± 2.1

Reactions of CC1=C[C@H](N=C=O)[C@@H]1[C@H](C)N
CC(=C/C(C)N)/C=C/N=C=O	32.4 ± 0.8
CC(=C/C=N\C=O)/C=C(\C)N	47.0 ± 0.8
CC1=C[C@@H]2NC(=O)N[C@@H](C)[C@H]12	58.9 ± 0.8
C[C@H](N)[C@H]1[C@H]2[C@@H](N=C=O)[C@]21C	66.4 ± 0.8

Reactions of N#C/C=C\CC#N
N#C/C=C/C=C=N	58.9 ± 0.5
N#C/C=C\C1C=N1	79.0 ± 2.1
C=CC=C=NC#N	82.1 ± 0.6